Calculated reactions (gas phase, no zero-point energy; products apart; closed-shell steps only)

C[S:1]/[C:2](Cl)=[N:3]\[CH:4]=O → C[S:1][CH:4]=O.Cl[C:2]#[N:3] (fragmentation): broken S1-C2, N3-C4; formed S1-C4; activation energy 54.2 ± 0.5 kcal/mol   ΔE = +12.9 ± 0.5 kcal/mol

Cl/[C:2](=N/C=[O:3])S[CH3:1] → Cl[C:2]1(/N=C\[OH:3])S[CH2:1]1 (rearrangement): broken C1-H4; formed C1-C2, O3-H4; activation energy 56.0 ± 0.5 kcal/mol   ΔE = +6.2 ± 0.5 kcal/mol

Cl/C(=N/C=[O:3])[S:2][CH3:1] → ClC(/N=C\[O:3][CH3:1])=[S:2] ([1,5] shift of a group): broken C1-S2; formed C1-O3; activation energy 65.8 ± 0.5 kcal/mol   ΔE = +11.5 ± 0.5 kcal/mol

O=[CH:3]/N=C(/Cl)[S:2][CH3:1] → O=[C:3]=NC(Cl)=[S:2].[CH4:1] (loss of methane): broken C1-S2, C3-H4; formed C1-H4; activation energy 67.6 ± 0.5 kcal/mol   ΔE = +0.8 ± 0.5 kcal/mol

Cl/[C:3](=N/C=[O:4])[S:2][CH3:1] → Cl[C:3]1([CH3:1])N=C[O:4][S:2]1 (rearrangement): broken C1-S2; formed C1-C3, S2-O4; activation energy 69.3 ± 0.5 kcal/mol   ΔE = +3.7 ± 0.5 kcal/mol

* * *

CCC(=O)C1=[N:1][O:2][CH2:3][S:4]CS1 → CCC(=O)C1=[N:1][S:4]CS1.[O:2]=[CH2:3] (loss of formaldehyde): broken N1-O2, C3-S4; formed N1-S4; activation energy 44.9 ± 2.1 kcal/mol   ΔE = -19.3 ± 0.8 kcal/mol

CCC(=O)[C:1]1=N[O:2][CH2:3]SCS1 → CCC(=O)[C:1]1(N=[O:2])SCS[CH2:3]1 ([1,3] shift of a group): broken O2-C3; formed C1-C3; activation energy 59.8 ± 2.1 kcal/mol   ΔE = +4.2 ± 0.8 kcal/mol

C[CH2:1]C(C1=NOCSCS1)=[O:2] → C/[CH:1]=C(/C1=NOCSCS1)[OH:2] ([1,3] hydrogen shift): broken C1-H3; formed O2-H3; activation energy 74.8 ± 0.8 kcal/mol   ΔE = +4.4 ± 0.8 kcal/mol

O=[C:3](C1=NOCSCS1)[CH2:2][CH3:1] → O=[CH:3]C1=NOCSCS1.[CH2:1]=[CH2:2] (loss of ethylene): broken C1-H4, C2-C3; formed C3-H4; activation energy 87.0 ± 0.8 kcal/mol   ΔE = +33.2 ± 0.8 kcal/mol

CCC(=O)[C:1]1=[N:2]O[CH2:3]SCS1 → CCC(=O)[C@:1]12SCS[C@H:3]1O[NH:2]2 (rearrangement): broken C3-H4; formed C1-C3, N2-H4; activation energy 104.0 ± 0.8 kcal/mol   ΔE = +6.0 ± 0.8 kcal/mol